Computed activation energies (gas phase, no zero-point energy; relative to separate molecules; closed-shell steps only; from a machine-learned potential)

Start: NCC1CO1.O=[O+][O-]

| product | barrier (kcal/mol) |
|---|---|
| [NH2+]=CC1CO1.[O-]OO | 16.7 ± 2.1 |
| OOONCC1CO1 | 21.2 ± 0.6 |
| NCC1(OOO)CO1 | 24.1 ± 2.1 |
| NC[C@H]1O[C@@H]1OOO | 26.8 ± 2.1 |
| NCC1OCOOO1 | 41.4 ± 0.6 |

Start: CC#CC1CO1.O=[O+][O-]

| product | barrier (kcal/mol) |
|---|---|
| CC1=C(C2CO2)OOO1 | 7.7 ± 0.4 |

Start: C1CO1.O=COO

| product | barrier (kcal/mol) |
|---|---|
| OOC1OCCO1 | 51.5 ± 0.3 |
| O=COCCOO | 52.0 ± 0.3 |
| C1CO1.OO.[C-]#[O+] | 56.2 ± 0.3 |
| OO[C@H](O)[C@@H]1CO1 | 80.6 ± 0.3 |

Start: BrC1CO1.Oc1ccccc1

| product | barrier (kcal/mol) |
|---|---|
| OCC(Br)Oc1ccccc1 | 45.6 ± 0.8 |
| OC1(C2(Br)CO2)C=CCC=C1 | 63.3 ± 0.8 |
| OC1=C[C@H]([C@]2(Br)CO2)C=CC1 | 68.5 ± 0.8 |
| OC1([C@H]2O[C@@H]2Br)C=CCC=C1 | 68.8 ± 0.8 |
| OC1=C[C@H]2C=C[C@@H]1[C@H](Br)CO2 | 69.0 ± 2.1 |
| OC1=C[C@H]([C@@H]2O[C@H]2Br)C=CC1 | 70.8 ± 0.8 |
| OC1=CCC=C[C@H]1[C@@]1(Br)CO1 | 70.8 ± 0.8 |
| OC1([C@H]2O[C@H]2Br)C=CCC=C1 | 70.9 ± 0.8 |
| O[C@@H]1C=C[C@@H]([C@]2(Br)CO2)C=C1 | 71.9 ± 0.8 |
| OC1=CCC=C[C@H]1[C@@H]1O[C@@H]1Br | 73.3 ± 0.8 |
| OC1=CCC=C[C@H]1[C@@H]1O[C@H]1Br | 73.7 ± 0.8 |

Start: NC1CO1.Oc1ccccc1

| product | barrier (kcal/mol) |
|---|---|
| NC(O)COc1ccccc1 | 43.7 ± 0.8 |
| NC1(C2(O)C=CCC=C2)CO1 | 67.4 ± 0.8 |
| N[C@]1([C@@H]2C=CCC=C2O)CO1 | 76.4 ± 0.8 |

Start: ClCC1CO1.Oc1ccccc1

| product | barrier (kcal/mol) |
|---|---|
| OCC(CCl)Oc1ccccc1 | 42.5 ± 0.8 |
| OC(CCl)COc1ccccc1 | 44.5 ± 0.8 |
| ClCC1CO1.O=C1C=CC=CC1 | 46.8 ± 0.8 |
| OC1(C2(CCl)CO2)C=CCC=C1 | 66.2 ± 0.9 |
| OC1([C@H](Cl)[C@H]2CO2)C=CCC=C1 | 68.5 ± 0.8 |
| OC1=C[C@H]([C@]2(CCl)CO2)C=CC1 | 72.5 ± 0.9 |
| OC1=CCC=C[C@H]1[C@@H](Cl)[C@H]1CO1 | 74.5 ± 0.8 |
| OC1=CCC=C[C@H]1[C@@H](Cl)[C@@H]1CO1 | 75.1 ± 0.9 |
| OC1=C[C@H]([C@@H](Cl)[C@@H]2CO2)C=CC1 | 75.4 ± 0.9 |
| O[C@@H]1C=C[C@@H]([C@]2(CCl)CO2)C=C1 | 75.7 ± 0.9 |
| OC1=C[C@H]([C@H](Cl)[C@H]2CO2)C=CC1 | 77.4 ± 0.9 |
| O[C@@H]1C=C[C@@H]([C@H]2O[C@H]2CCl)C=C1 | 77.5 ± 0.8 |
| OC1=CCC=C[C@H]1[C@H](Cl)[C@@H]1CO1 | 77.5 ± 0.8 |
| O[C@@H]1C=C[C@@H]([C@H](Cl)[C@@H]2CO2)C=C1 | 81.4 ± 0.8 |

Start: C=CC1CO1.Oc1ccccc1

| product | barrier (kcal/mol) |
|---|---|
| C[C@H]([C@@H]1CO1)[C@@H]1C=CC=CC1=O | 33.4 ± 0.5 |
| O[C@@]12C=C[C@@H](C=C1)C[C@H]2[C@H]1CO1 | 34.6 ± 0.5 |
| O[C@@]12C=C[C@@H](C=C1)[C@H]([C@H]1CO1)C2 | 35.3 ± 0.5 |
| O[C@@]12C=C[C@@H](C=C1)C[C@H]2[C@@H]1CO1 | 35.7 ± 0.5 |
| OC1=C[C@H]2C=C[C@@H]1[C@@H]([C@H]1CO1)C2 | 36.6 ± 0.5 |
| C[C@H](Oc1ccccc1)[C@H]1CO1 | 49.0 ± 0.5 |
| C[C@H](Oc1ccccc1)[C@@H]1CO1 | 51.0 ± 0.5 |
| C=C(C1CO1)C1(O)C=CCC=C1 | 65.8 ± 0.5 |
| C=C([C@H]1C=CCC(O)=C1)[C@H]1CO1 | 66.5 ± 0.6 |

Start: C=P.O=C(O)C1CO1

| product | barrier (kcal/mol) |
|---|---|
| CPOC(=O)C1CO1 | 12.6 ± 0.6 |
| O=C(CPO)C1CO1 | 38.3 ± 0.6 |
| C=PO[C@H](O)[C@H]1CO1 | 45.4 ± 0.6 |